Calculated reactions (gas phase, electronic energies)

reactant: CC[Si@@H:1]1C[C@:2]1(C)[CH:3]=O
product: CC[SiH2:1]C[C:2](C)=[C:3]=O
bonds: broken Si1-C2, C3-H4; formed Si1-H4
barrier: 125 ± 2 kJ/mol

reactant: CC[Si@@H]1[CH2:1][C@:2]1(C)[CH:3]=O
product: CC[SiH]([CH3:1])[C:2](C)=[C:3]=O
bonds: broken C1-C2, C3-H4; formed C1-H4
barrier: 219 ± 9 kJ/mol